Loss of bromomethane, calculated barrier and reaction energy (gas phase, no zero-point energy; products apart; closed-shell steps only)

barrier, reaction energy in kcal/mol
C=C(OC(Br)OC)C(C)=O>>C=C(OC=O)C(C)=O.CBr  55.8 ± 0.8  -7.9 ± 0.7
CNC(=S)C(C)(O)CBr>>CBr.CNC(=S)C(C)=O  88.7 ± 0.6  14.0 ± 0.6
CC(CO)OCBr>>CBr.CC(=O)CO  90.2 ± 0.5  1.1 ± 0.5
CC(P)CBr>>CBr.CC=P  91.5 ± 0.3  24.0 ± 0.4